Easiest reactions found, calculated (electronic energies, gas phase; reactants and products apart; closed-shell steps only; machine-learned potential)

reactant: CNC(C)C#CON
product: C=CC#CON.CN
reaction energy: +18.1 ± 0.6 kcal/mol
barrier: 69.7 ± 0.6 kcal/mol

reactant: CNC(C)C#CON
product: CNC(C)/C=C1/NO1
reaction energy: -15.2 ± 0.6 kcal/mol
barrier: 71.0 ± 2.1 kcal/mol

reactant: C/N=C(\N)OCO
product: C=O.CNC(N)=O
reaction energy: +3.1 ± 0.5 kcal/mol
barrier: 14.8 ± 0.5 kcal/mol

reactant: C/N=C(\N)OCO
product: C/N=C(\N)O.C=O
reaction energy: +18.2 ± 0.5 kcal/mol
barrier: 56.9 ± 0.5 kcal/mol

reactant: C/N=C(\N)OCO
product: C=NC(=N)OCO.[H][H]
reaction energy: +43.1 ± 0.5 kcal/mol
barrier: 70.1 ± 0.5 kcal/mol

reactant: CC1(S)C=C1S
product: C/C(S)=C/[C]S
reaction energy: +4.4 ± 0.4 kcal/mol
barrier: 29.5 ± 0.4 kcal/mol

reactant: CC1(S)C=C1S
product: CC1=CC1=S.S
reaction energy: +7.3 ± 0.4 kcal/mol
barrier: 31.8 ± 0.4 kcal/mol

reactant: CC1(S)C=C1S
product: C=C(S)C(C)=S
reaction energy: -34.0 ± 0.4 kcal/mol
barrier: 37.8 ± 0.4 kcal/mol

reactant: CC(=N)C#CF.N#CN1NNC1=S
product: CC([NH-])=C=C(F)[NH+]1NN(C#N)C1=S
reaction energy: +22.3 ± 0.9 kcal/mol
barrier: 23.6 ± 0.9 kcal/mol

reactant: C/C=C(\Br)C(O)[SiH](O)O
product: CC/C(Br)=C\O.O=[SiH]O
reaction energy: +36.7 ± 0.6 kcal/mol
barrier: 40.9 ± 0.7 kcal/mol

reactant: C/C=C(\Br)C(O)[SiH](O)O
product: C/C=C(\Br)C[Si](O)(O)O
reaction energy: -53.9 ± 0.6 kcal/mol
barrier: 45.9 ± 0.6 kcal/mol

reactant: C/C=C(\Br)C(O)[SiH](O)O
product: CC[C@]1(Br)O[C@H]1[SiH](O)O
reaction energy: +8.4 ± 0.6 kcal/mol
barrier: 73.5 ± 0.6 kcal/mol

reactant: O=C=C=C(S)C1=CC1
product: O=C=CC(=S)C1=CC1
reaction energy: -17.8 ± 0.6 kcal/mol
barrier: 27.2 ± 0.6 kcal/mol

reactant: COC(C)PCS
product: COC(C)[PH2]1CS1
reaction energy: +22.8 ± 0.5 kcal/mol
barrier: 36.0 ± 0.5 kcal/mol

reactant: COC(C)PCS
product: C/C=P/CS.CO
reaction energy: +14.4 ± 0.5 kcal/mol
barrier: 49.9 ± 0.5 kcal/mol

reactant: COC(C)PCS
product: C/C=P\CS.CO
reaction energy: +14.1 ± 0.5 kcal/mol
barrier: 53.0 ± 0.5 kcal/mol

reactant: COC(C)PCS
product: C=PC(C)OC.S
reaction energy: +19.8 ± 0.5 kcal/mol
barrier: 60.0 ± 0.5 kcal/mol

reactant: COC(C)PCS
product: C=CPCS.CO
reaction energy: +16.8 ± 0.5 kcal/mol
barrier: 68.2 ± 0.5 kcal/mol

reactant: COC(C)PCS
product: COC(C)CPS
reaction energy: -16.2 ± 0.5 kcal/mol
barrier: 76.4 ± 0.5 kcal/mol

reactant: CC=C=C(O)/C(=C/C)[SiH2]CO
product: C/C=C1\C(O)=C([SiH2]CO)C1C
reaction energy: -11.1 ± 0.8 kcal/mol
barrier: 31.4 ± 0.8 kcal/mol

reactant: CC=C=C(O)/C(=C/C)[SiH2]CO
product: C=CC#C/C(=C/C)[SiH2]CO.O
reaction energy: +12.6 ± 0.8 kcal/mol
barrier: 75.8 ± 0.8 kcal/mol

reactant: CC=C=C(O)/C(=C/C)[SiH2]CO
product: C#C/C(O)=C(/[SiH2]CO)C(C)C
reaction energy: +1.7 ± 0.8 kcal/mol
barrier: 77.2 ± 0.8 kcal/mol